Isomers by computed energy, kJ/mol (gas phase, no zero-point energy; best shapes found; machine-learned potential, ±2 kJ/mol)

| isomer | energy |
|---|---|
| CNC1=C(C)C(=S)C1 | 0 |
| CN=C=C(C)C(C)=S | 19 |
| C/N=C1\CC(S)=C1C | 32 |
| C=C(NC)C(C)=C=S | 38 |
| CNC1=C(C)C(S)=C1 | 200 |